Isomers by computed energy, kJ/mol (gas phase, electronic energies; best shapes found)

isomer,energy
O=C([O-])OCCl,0
O=C(CCl)O[O-],333 ± 2
[O-]/C(=C\Cl)OO,357 ± 2
[O-]C1(CCl)OO1,367 ± 2
[O-]O/C(O)=C\Cl,491 ± 2

isomer,energy
C=C(C(C)=O)C(C)(C)C,0
C/C(=C\C=O)C(C)(C)C,15 ± 2
C=C(CC=O)C(C)(C)C,30 ± 2
C=C(C1CO1)C(C)(C)C,120 ± 2

isomer,energy
C/N=C(/N)S,0
C/N=C(\N)S,6 ± 2
CN([S-])C=[NH2+],35 ± 2
C=NC(N)S,61 ± 2
C/N=C\SN,65 ± 2
CN1SC1N,98 ± 2
C[NH+]([S-])C=N,132 ± 2

isomer,energy
C/N=C(\CO)C(C)Cl,0
C=C(C(C)Cl)N(C)O,138 ± 2
C[C@@H](Cl)[C@@]1(C)ON1C,143 ± 2
C[C@@H](Cl)[C@]1(C)ON1C,144 ± 2
[CH2-]/[N+](O)=C(\C)C(C)Cl,247 ± 2

isomer,energy
C/C=C/C(C)(F)CC,0
C/C=C/C(C)(C)CF,18 ± 2
CC[C@@H]1C[C@@]1(C)CF,47 ± 2
CC[C@@H]1[C@@H](F)C1(C)C,54 ± 2

isomer,energy
CC(C)C(=P)S,0
CC(C)C(P)=S,1 ± 2
CCCC(P)=S,5 ± 2
C[C@@H]1C[C@@]1(P)S,45 ± 2

isomer,energy
CC#C/C(C)=C/C=O,0
C=C=C=C(C)CC=O,59 ± 1
C=C(C#CC)C1CO1,107 ± 1
C=C=C=C(C)C1CO1,148 ± 1
C=[O+][CH-]C(=C)C#CC,274 ± 8

isomer,energy
C=C(CN)C(C)=O,0
C/C(=C\C=O)CN,20 ± 2
C=C(CN)CC=O,35 ± 2
C=C(CN)C1CO1,128 ± 2
C[C@@]1([C@@H]2CO2)CN1,154 ± 2

isomer,energy
N#CCC(N)=O,0
N#CCC(=N)O,52 ± 2
N#C/C=C(\N)O,63 ± 2
N=C=CC(N)=O,96 ± 2

isomer,energy
N=PC(O)(F)F,0
FC1(F)ONP1,203 ± 2
[O-][NH+]=[PH]=C(F)F,373 ± 9